Loss of ethylene, calculated barrier and reaction energy (gas phase, no zero-point energy; products apart; closed-shell steps only; from a machine-learned potential)

(barrier, reaction energy; kJ/mol)
CCSC1=C(N)OCC(O)=N1 | C=C.NC1OCC(O)=NC1=S | 222 ± 3 | 112 ± 3
CCC(C)(C#CNN)CO | C=C.CC(=C=CNN)CO | 237 ± 3 | 100 ± 3
C=C(C=N)NCC | C=C.CC(=N)C=N | 241 ± 2 | 86 ± 2
CCCC(=C=C=O)CC | C=C.CCCC#CC=O | 246 ± 2 | 128 ± 2
C=NN(CC)C(C)CN | C=C.C=NNC(C)CN | 308 ± 3 | 83 ± 3
CCCCCCP[SiH3] | C=C.CCCCP[SiH3] | 399 ± 9 | 104 ± 2